Calculated reactions, lowest barriers found (electronic energies, gas phase; products apart; closed-shell steps only; from a machine-learned potential)

{"reactant": "C=CCC(O)(O)CC", "reactions_ev": [{"product": "C=CC.CCC(=O)O", "barrier": 1.83, "reaction_energy": -0.03, "error": 0.01, "type": "loss of propene"}, {"product": "C=CCC(=O)CC.O", "barrier": 1.95, "reaction_energy": 0.42, "error": 0.01, "type": "loss of water"}, {"product": "C=C/C=C(/O)CC.O", "barrier": 2.93, "reaction_energy": 0.7, "error": 0.01, "type": "loss of water"}, {"product": "C=CC/C(O)=C/C.O", "barrier": 2.98, "reaction_energy": 0.88, "error": 0.01, "type": "loss of water"}, {"product": "CCC1(O)CCCO1", "barrier": 3.32, "reaction_energy": -0.36, "error": 0.01}, {"product": "C=CCC(=O)O.CC", "barrier": 3.52, "reaction_energy": 0.04, "error": 0.01, "type": "loss of ethane"}]}

{"reactant": "Clc1ccc(-n2cccc2)cc1", "reactions_ev": [{"product": "Clc1ccc(C2C=CC=N2)cc1", "barrier": 2.45, "reaction_energy": 0.54, "error": 0.04, "type": "[1,5] shift of a group"}]}

{"reactant": "CC(=O)On1cccc1", "reactions_ev": [{"product": "CC(=O)OC1C=CC=N1", "barrier": 1.97, "reaction_energy": -1.07, "error": 0.03, "type": "[1,5] shift of a group"}, {"product": "C[C@@]12O[C@H]3C=C[C@@H]1N3O2", "barrier": 2.43, "reaction_energy": 1.79, "error": 0.03}, {"product": "C=C=O.On1cccc1", "barrier": 2.91, "reaction_energy": 1.55, "error": 0.03, "type": "loss of ketene"}, {"product": "O=C1CC2C=CCN2O1", "barrier": 2.95, "reaction_energy": 0.02, "error": 0.03}, {"product": "C=C(O)On1cccc1", "barrier": 3.31, "reaction_energy": 1.05, "error": 0.03, "type": "[1,3] hydrogen shift"}]}